Calculated reactions (gas phase, electronic energies; relative to separate molecules; from a machine-learned potential)

reactant: C1=C(C2O[PH:1]2)C1.CCSO[CH:3]=[CH2:2]
product: CCSO[CH2:3][CH2:2][P:1]1OC1C1=CC1
bonds: broken P1–H4; formed P1–C2, H4–C3
barrier: 37.0 ± 0.8 kcal/mol

reactant: CS(=O)(=O)/C=[CH:1]/[N+:2](=O)[O-:3].[NH3:4]
product: CS(=O)(=O)/C=[CH:1]/[NH2:4].O=[N:2][OH:3]
bonds: broken C1–N2, N4–H5; formed C1–N4, O3–H5
barrier: 21.9 ± 0.7 kcal/mol

reactant: CS(=O)(=O)/C=[CH:1]/[N+](=O)[O-].[NH3:2]
product: CS(=O)(=O)C=[C:1]=[N+]([O-])[O-].[NH4+:2]
bonds: broken C1–H3; formed H3–N2
barrier: 25.6 ± 0.7 kcal/mol

reactant: CS(=O)(=O)/C=C/[N+:1](=O)[O-:2].[NH3:3]
product: CS(=O)(=O)/C=C/[N+:1]([O-])([OH:2])[NH2:3]
bonds: broken N3–H4; formed N1–N3, O2–H4
barrier: 53.7 ± 0.7 kcal/mol

reactant: CS(=O)(=O)/C=C/[N+:1](=O)[O-:2].[NH3:3]
product: CS(=O)(=O)/C=C/[N:1]=O.[O-:2][NH3+:3]
bonds: broken N1–O2; formed O2–N3
barrier: 73.4 ± 0.8 kcal/mol

reactant: NC/[CH:1]=C\[N+]([O-])=[O:2].[SH2:3]
product: NC[CH:1](/C=[N+](\[O-])[OH:2])[SH:3]
bonds: broken S3–H4; formed C1–S3, O2–H4
barrier: 38.8 ± 0.6 kcal/mol

reactant: NC/C=C\[N+:1](=O)[O-:2].[SH2:3]
product: NC/C=C\[N:1]=O.[O:2]=[SH2:3]
bonds: broken N1–O2; formed O2–S3
barrier: 73.4 ± 0.6 kcal/mol

reactant: C[P:3](C)C.OB(O)/C=C\[N+](=[O:1])[O-:2]
product: C[P:3]1(C)(C)[O:1]N(/C=C\B(O)O)[O:2]1
bonds: formed O1–P3, O2–P3
barrier: 14.7 ± 0.9 kcal/mol

reactant: CC1(C)CCC[C@]12[NH:1][C@@H:2]2[OH:3]
product: CC1(C)CCCC1([NH2:1])[CH:2]=[O:3]
bonds: broken N1–C2, O3–H4; formed N1–H4
barrier: 41.4 ± 0.7 kcal/mol

reactant: CC1(C)CCC[C@:1]12N[C@@H:2]2O
product: CC1(C)CCC[C-:1]1/[NH+]=[CH:2]/O
bonds: broken C1–C2
barrier: 43.4 ± 0.8 kcal/mol

reactant: CC1(C)CCC[C@:1]12N[C@@H:2]2O
product: CC1(C)CCC[C-:1]1/[NH+]=[CH:2]\O
bonds: broken C1–C2
barrier: 52.1 ± 0.8 kcal/mol

reactant: CC1(C)CC[CH2:1][C@@:2]12[C@@H](O)[NH:3]2
product: CC1(C)CC[CH:1]=[C:2]1C(O)[NH2:3]
bonds: broken C1–H4, C2–N3; formed N3–H4
barrier: 66.5 ± 0.7 kcal/mol

reactant: CC1(C)CCC[C@]12[NH:1][C@@H:2]2[OH:3]
product: CC1(C)CCCC12[N:1]=[CH:2]2.[OH2:3]
bonds: broken N1–H4, C2–O3; formed O3–H4
barrier: 66.8 ± 0.7 kcal/mol

reactant: CC1(C)CC[CH2:1][C@@:2]12[C@@H](O)[NH:3]2
product: CC(C)(CC[CH3:1])[C:2]1=[N:3]C1O
bonds: broken C1–C2, N3–H4; formed C1–H4
barrier: 95.2 ± 0.7 kcal/mol

reactant: O=[C:1]1[O:2][NH:3][C:4]1(F)Br
product: F[C:4](Br)=[NH:3].O=[C:1]=[O:2]
bonds: broken C1–C4, O2–N3
barrier: 33.9 ± 0.6 kcal/mol

reactant: O=[C:1]1[O:2]N[C:3]1(F)[Br:4]
product: O=[C:1](/[C:3](F)=[NH+]\[O-:2])[Br:4]
bonds: broken C1–O2, C3–Br4; formed C1–Br4
barrier: 39.0 ± 0.5 kcal/mol

reactant: O=C1O[NH:1][C:2]1(F)[Br:3]
product: O=C1O[N:1]=[C:2]1F.[BrH:3]
bonds: broken N1–H4, C2–Br3; formed Br3–H4
barrier: 48.9 ± 0.5 kcal/mol

reactant: O=C1O[NH:1][C:2]1(Br)[F:3]
product: O=C1O[N:1]=[C:2]1Br.[FH:3]
bonds: broken N1–H4, C2–F3; formed F3–H4
barrier: 57.7 ± 0.5 kcal/mol

reactant: O=C1ON[C:1]1(F)[Br:2]
product: O=C1O[NH+]=[C:1]1F.[Br-:2]
bonds: broken C1–Br2
barrier: 62.5 ± 2.1 kcal/mol

reactant: N[N:3](C1=[C:4](Br)CCC1)[CH2:2][CH3:1]
product: N/[N:3]=C1\CCC[CH:4]1Br.[CH2:1]=[CH2:2]
bonds: broken C1–H5, C2–N3; formed C4–H5
barrier: 52.1 ± 0.7 kcal/mol

reactant: CCN(C1=[C:2](Br)CCC1)[NH2:1]
product: CC[N+]([C-]1CCC[CH:2]1Br)=[NH:1]
bonds: broken N1–H3; formed C2–H3
barrier: 77.0 ± 0.7 kcal/mol

reactant: CCN(N)C1=[C:1]([Br:2])[CH2:3]CC1
product: CC/[N+](N)=C1/CC[CH:3]=[CH:1]1.[Br-:2]
bonds: broken C1–Br2, C3–H4; formed C1–H4
barrier: 86.4 ± 2.1 kcal/mol

reactant: CCN(N)C1=C(Br)[CH2:1][CH2:2][CH2:3]1
product: CCN(N)/C(C(Br)=[CH2:1])=[CH:3]/[CH3:2]
bonds: broken C1–C2, C3–H4; formed C2–H4
barrier: 91.2 ± 0.8 kcal/mol

reactant: CC(C)(C)/[CH:1]=[CH:2]/[N+](=O)[O-].[O+](=[CH2:3])[O-:4]
product: CC(C)(C)[C@@H:1]1[C@@H:2]([N+](=O)[O-])[O:4]O[CH2:3]1
bonds: formed C1–C3, C2–O4
barrier: 1.1 ± 0.8 kcal/mol

reactant: CC(C)(C)/[CH:1]=C/[N+](=O)[O-:2].[O+](=[CH2:3])[O-:4]
product: CC(C)(C)[CH:1]1C=[N+]([O-])[O:2][CH2:3]O[O:4]1
bonds: formed C1–O4, O2–C3
barrier: 5.4 ± 0.8 kcal/mol

reactant: C=[O+:3][O-:4].CC(C)(C)/[CH:1]=[CH:2]/[N+](=O)[O-]
product: C=[O:3].CC(C)(C)[C@@H:1]1[C@@H:2]([N+](=O)[O-])[O:4]1
bonds: broken O3–O4; formed C1–O4, C2–O4
barrier: 5.9 ± 0.9 kcal/mol